Calculated reaction energies (gas phase, no zero-point energy; closed-shell steps only; machine-learned potential)

Cl[C@@H]1[C@@H]2CN12

| product | reaction energy (kcal/mol) | kind |
|---|---|---|
| C=N/C=C\Cl | -23.9 ± 0.3 |  |

---

N#C[C@@H]1[C@@H](N)[C@@H]1S

| product | reaction energy (kcal/mol) | kind |
|---|---|---|
| N=C=CC(N)C=S | 18.8 ± 0.5 |  |
| N=C=CC(S)C=N | 15.9 ± 0.5 |  |

---

C/N=C1\OCC[C@@H](C)[C@H]1C

| product | reaction energy (kcal/mol) | kind |
|---|---|---|
| C=C[C@@H](C)[C@@H](C)C(=O)NC | -5.6 ± 0.7 |  |
| CN=C=C(C)C(C)CCO | 28.2 ± 0.7 |  |
| C/N=C/[C@H](C)[C@H](C)CC=O | 10.1 ± 0.7 |  |